Isomers, calculated energies in kcal/mol (gas phase, electronic energies; best shapes found; machine-learned potential, ±0.7 kcal/mol)

CCC1(C)SC(=O)CC1=O  0.0
CCC1(C)SC(=O)C=C1O  1.7
CC1(S)CCC(=O)CC1=O  5.7
CCC1(C)SC(O)=CC1=O  7.0
C/C=C(\C)C(=O)CC(=O)S  15.9
C=C(CC)C(=O)CC(=O)S  18.7
C/C=C(\C)C(=O)CC(O)=S  19.5
CC[C@@]12C[C@@](O)(CC1=O)S2  20.8
C=C(CC)C(=O)CC(O)=S  22.0
CCC(C)(S)C(=O)C=C=O  24.2

---

C/C=C/B(C)NC  0.0
C=CCB(C)NC  3.4
CNB(C)C1CC1  8.2